Computed reactions and their energies (gas phase, no zero-point energy; products apart; from a machine-learned potential, ±0.6 kcal/mol)

C#CC([BH2-]C)[N+]#N

| product | reaction energy (kcal/mol) | kind |
|---|---|---|
| C#CC(BC)N=N | -11.6 | [1,4] hydrogen shift |

B/N=N/C(/C=C\N)OCC

| product | reaction energy (kcal/mol) | kind |
|---|---|---|
| B/N=N/C=C/C=N.CCO | 19.4 | loss of ethanol |